Isomers by computed energy, kcal/mol (electronic energies, gas phase; best shapes found; from a machine-learned potential, ±0.8 kcal/mol)

| isomer | energy |
|---|---|
| C=C=C=C(CC#N)/C(O)=N/C | 0.0 |
| C=C(C#C/C(O)=N/C)C1=NC1 | 34.8 |
| CN1CC(C2=NC2)=C=C=C1O | 65.2 |